Isomers by computed energy, kJ/mol (electronic energies, gas phase; best shapes found; ±3 kJ/mol)

| isomer | energy |
|---|---|
| CS[C@@H]1N=C(O)[C@@](C)(F)O1 | 0 |
| C=C(F)C(=O)NC(O)SC | 27 |
| CSC/C(F)=C(O)/N=C\O | 89 |
| C=C(F)/C(O)=N\C(O)SC | 95 |
| CS/C=N\C(O)=C(\F)CO | 128 |